Dissociation, calculated (gas phase, no zero-point energy; products in contact; machine-learned potential)

reaction energy in kJ/mol
CNC(C)SC(=O)O | C/C=[NH+]/C.[O-]C(O)=S | 98 ± 2
CC/C(N)=C(/C(F)=S)C(N)Br | CC/C(N)=C(\C=[NH2+])C(F)=S.[Br-] | 46 ± 3
C/C(=N\O)NC(C)Br | C/C=[NH+]/C(C)=N/O.[Br-] | 45 ± 2
C=C(Cl)C(Cl)(CC)OON | C=C(Cl)C([O-])(Cl)CC.[NH2+]=O | 63 ± 9
C[Si-](C)(C)(OO)C1=CC(=O)OC1=O | C[Si](C)(C)OO.O=C1C=C=C([O-])O1 | -26 ± 4